[R]CC(Br)C(F)F (loss of hydrogen bromide): computed barriers against R (gas phase, electronic energies; products apart; closed-shell steps only; lowest routes found; ±3 kJ/mol)

R = methylthio: CSCC(Br)C(F)F → Br.CS/C=C/C(F)F

| R | barrier (kJ/mol) | reaction energy (kJ/mol) |
|---|---|---|
| dimethylamino | 237 | +47 |
| trimethylsilyl | 237 | +90 |
| dihydroxyboryl | 245 | +86 |
| aminomethyl | 250 | +84 |
| methylthio | 259 | +78 |
| H | 263 | +95 |